[4+2] cycloaddition, calculated barrier (electronic energies, gas phase; relative to separate molecules)

(barrier; kcal/mol)
C#C/C(C)=C/F.CC/C=C/N → CC[C@@H]1C=C=C(C)[C@H](F)[C@H]1N: 27.5 ± 0.8
C/C=C(\O)N=S.C1=NSCCN1 → C[C@@H]1C(O)=NS[C@@H]2NCCSN12: 7.1 ± 2.2
CC1=CN=NC1.S=C1C[C@@H]2O[C@H]12 → C[C@]12C=NN(C1)[C@@]1(C[C@@H]3O[C@@H]31)S2: 12.4 ± 0.8
C=C=C=CSS.N[SiH2]NC=O → N[SiH2]N[C@@H]1OCC#C[C@H]1SS: 42.0 ± 0.9
C=C(N)C#CN.N/C(C=S)=C/F → NC1=C=C(N)SC(/C(N)=C\F)C1: 14.0 ± 0.8
FC1=C(Br)CO1.FC1=NCC=C1 → FC1=C[C@@H]2CN1[C@]1(Br)CO[C@]21F: 26.8 ± 0.8